Computed reactions, easiest found (gas phase, electronic energies; reactants and products apart; closed-shell steps only; machine-learned potential)

reaction, barrier, reaction energy (eV)
CC(=N)OCC(F)(F)F>>CC(=O)NCC(F)(F)F  2.57 ± 0.03  -0.75 ± 0.03
CC(=N)OCC(F)(F)F>>CC#N.OCC(F)(F)F  2.68 ± 0.03  0.43 ± 0.03
CC(=N)OCC(F)(F)F>>C=C=N.OCC(F)(F)F  3.30 ± 0.03  1.64 ± 0.03
CC(=N)OCC(F)(F)F>>CC(=N)OC=C(F)F.F  3.50 ± 0.03  1.52 ± 0.03
CC(=N)OCC(F)(F)F>>CC(=N)OC(F)(F)CF  3.89 ± 0.03  0.33 ± 0.03
CC(=N)OCC(F)(F)F>>C=C(N)OCC(F)(F)F  3.97 ± 0.03  0.57 ± 0.03
CC(=N)OCC(F)(F)F>>C.N#COCC(F)(F)F  4.71 ± 0.03  1.33 ± 0.03
N=C(F)C1=CC1.O=C[SiH2]Cl>>FC1=C2C[C@@H]2O[C@H]([SiH2]Cl)N1  0.59 ± 0.03  -0.93 ± 0.03
N=C(F)C1=CC1.O=C[SiH2]Cl>>O=C[SiH](Cl)NC(F)=C1CC1  0.82 ± 0.03  -2.37 ± 0.03
N=C(F)C1=CC1.O=C[SiH2]Cl>>N=C(F)C1(C(O)[SiH2]Cl)C=C1  1.03 ± 0.03  -0.98 ± 0.03
N=C(F)C1=CC1.O=C[SiH2]Cl>>N=C(F)C1(OC[SiH2]Cl)C=C1  1.24 ± 0.03  -0.72 ± 0.03
COC(=O)CC(=N)OCCl>>C=C(O)OC.N#COCCl  2.70 ± 0.03  2.39 ± 0.03
COC(=O)CC(=N)OCCl>>COC(=O)CC#N.OCCl  2.78 ± 0.03  0.53 ± 0.03
COC(=O)CC(=N)OCCl>>CO/C(O)=C/C(=N)OCCl  3.05 ± 0.03  0.67 ± 0.03
COC(=O)CC(=N)OCCl>>COC1(O)CC(OCCl)=N1  3.09 ± 0.03  1.36 ± 0.03
COC(=O)CC(=N)OCCl>>COC(=O)C=C=N.OCCl  3.36 ± 0.03  1.38 ± 0.03
CCC=C=C(C)CC>>C=C.CC#CCCC  2.53 ± 0.02  1.16 ± 0.01
CCC=C=C(C)CC>>C#CC(C)CC.C=C  2.65 ± 0.02  1.30 ± 0.01
CCC=C=C(C)CC>>CCC1(C)C=CCC1  4.55 ± 0.01  -1.09 ± 0.01
CC(=N)OCc1ccc(N)cc1>>C=C1C=CC(N)=CC1NC(C)=O  2.04 ± 0.04  0.54 ± 0.04
CC(=N)OCc1ccc(N)cc1>>CC(=N)OCC1=CCC(=N)C=C1  3.50 ± 0.04  1.16 ± 0.04
CC(=N)OCc1ccc(N)cc1>>C.N#COCc1ccc(N)cc1  4.62 ± 0.04  1.04 ± 0.04
C[C@@H]1[C@H](N(C)O)[C@]1(N)F>>C[C@H]1C(=N)[C@H]1N(C)O.F  1.98 ± 0.03  1.07 ± 0.03
C[C@@H]1[C@H](N(C)O)[C@]1(N)F>>C/N=C/C(C)C(=N)F.O  2.04 ± 0.03  -1.80 ± 0.03
C[C@@H]1[C@H](N(C)O)[C@]1(N)F>>C=N[C@H]1[C@@H](C)[C@@]1(N)F.O  2.54 ± 0.03  -0.90 ± 0.03
C[C@@H]1[C@H](N(C)O)[C@]1(N)F>>CCC(C(=N)F)N(C)O  2.89 ± 0.09  -0.69 ± 0.03
C[C@@H]1[C@H](N(C)O)[C@]1(N)F>>C/N=C1\[C@@H](C)[C@@]1(N)F.O  3.00 ± 0.03  -0.43 ± 0.03
CC(=N)OCCC(=O)O>>C=CC(=O)O.CC(N)=O  1.54 ± 0.03  0.18 ± 0.03
CC(=N)OCCC(=O)O>>CC(=O)NCCC(=O)O  2.52 ± 0.03  -0.79 ± 0.03
CC(=N)OCCC(=O)O>>C=CC(=O)O.CC(=N)O  2.82 ± 0.03  0.63 ± 0.03
CC(=N)OCCC(=O)O>>CC(=N)OCC=C(O)O  3.23 ± 0.03  1.13 ± 0.03
CC(=N)OCCC(=O)O>>CCOC(C)=N.O=C=O  3.26 ± 0.03  -0.24 ± 0.03
CC(=N)OCCC(=O)O>>C=C=N.O=C(O)CCO  3.52 ± 0.03  1.60 ± 0.03
C/C(S)=C\C=C\CO>>C=C(S)/C=C\CCO  1.78 ± 0.02  0.23 ± 0.02
C/C(S)=C\C=C\CO>>CC(=S)C/C=C/CO  2.47 ± 0.03  0.09 ± 0.02
C/C(S)=C\C=C\CO>>CC(=S)/C=C/CCO  2.71 ± 0.02  -0.12 ± 0.02
C/C(S)=C\C=C\CO>>C/C(S)=C\CC1CO1  3.22 ± 0.03  0.65 ± 0.02
C/C(S)=C\C=C\CO>>C/C(S)=C\CCC=O  3.27 ± 0.02  -0.29 ± 0.02
O=C(O)CC[NH2+][B-](F)(F)F>>F.O=C(O)CCNB(F)F  2.01 ± 0.03  1.52 ± 0.03
O=C(O)CC[NH2+][B-](F)(F)F>>OC(O)=CC[NH2+][B-](F)(F)F  3.30 ± 0.03  1.02 ± 0.03
O=C(O)CC[NH2+][B-](F)(F)F>>CC[NH2+][B-](F)(F)F.O=C=O  3.56 ± 0.03  -0.11 ± 0.03
O=C(O)CC[NH2+][B-](F)(F)F>>F.O=C(O)CC1[NH2+][B-]1(F)F  4.02 ± 0.03  2.85 ± 0.03
O=C(O)CC[NH2+][B-](F)(F)F>>OC1(O)CC1[NH2+][B-](F)(F)F  4.04 ± 0.03  1.77 ± 0.03
COC(=N)C[SiH3]>>C=C=N.CO[SiH3]  2.11 ± 0.02  0.76 ± 0.02
COC(=N)C[SiH3]>>CNC(=O)C[SiH3]  2.48 ± 0.02  -0.72 ± 0.02
COC(=N)C[SiH3]>>CO/C(N)=C/[SiH3]  2.74 ± 0.02  0.31 ± 0.02
COC(=N)C[SiH3]>>CO.N#CC[SiH3]  2.83 ± 0.02  0.54 ± 0.02
COC(=N)C[SiH3]>>CO.N=C=C[SiH3]  3.22 ± 0.02  1.45 ± 0.02
COC(=N)C[SiH3]>>CO[SiH2]CC=N  3.34 ± 0.02  -0.93 ± 0.02
COC(=N)C[SiH3]>>COC#N.C[SiH3]  4.55 ± 0.02  1.16 ± 0.02
CC(S)CC(=O)CCCl>>C=C(O)CCCl.CC=S  1.90 ± 0.03  1.47 ± 0.03
CC(S)CC(=O)CCCl>>C=CC(=O)CC(C)S.Cl  2.66 ± 0.03  0.79 ± 0.03
CC(S)CC(=O)CCCl>>CC(S)C/C(O)=C\CCl  2.93 ± 0.03  0.49 ± 0.03
CC(S)CC(=O)CCCl>>CC(S)C/C(O)=C/CCl  3.01 ± 0.03  0.44 ± 0.03
CC(S)CC(=O)CCCl>>C=CCC(=O)CCCl.S  3.05 ± 0.03  1.04 ± 0.03
CC1CCCC(=O)C1=N>>C=CCCCC(O)=C=N  3.32 ± 0.03  2.17 ± 0.03
CC1CCCC(=O)C1=N>>C=CC(C)C(=N)C(=C)O  3.44 ± 0.03  1.15 ± 0.03
CC1CCCC(=O)C1=N>>C=CCC(C)C(=N)C=O  3.70 ± 0.03  1.13 ± 0.03
CC1CCCC(=O)C1=N>>C/C=C/CCC(=O)C=N  3.76 ± 0.03  1.03 ± 0.03
CC1CCCC(=O)C1=N>>CC(C=N)CCC=C=O  3.96 ± 0.03  1.17 ± 0.03
CC1CCCC(=O)C1=N>>CCCCCC(=O)C#N  4.64 ± 0.03  0.43 ± 0.03